Addition, calculated barrier (electronic energies, gas phase; relative to separate molecules; closed-shell steps only; from a machine-learned potential)

barrier in kcal/mol
C#CP1CCC1.C1=NOCON1>>C1=NOCON1/C=C/P1CCC1  37.0 ± 0.8
F/N=C(\Cl)SCl.OCC(O)(S)Cl>>O[C@](S)(Cl)CO[C@](Cl)(NF)SCl  49.8 ± 0.9
C=C=NP1CC1.CNC=C(O)O>>C=C(NP1CC1)C(NC)C(=O)O  12.7 ± 0.8
NC(F)=C=C=O.[C]1C=NC=C=N1>>N=C(F)C(=C=O)C1C=NC=C=N1  9.2 ± 0.9
C#CC/N=N/C.C/C(CF)=N\O>>C#C/C=N/N(C)C(C)(CF)NO  33.3 ± 0.9
C=CC(S)(S)Br.CC1=CCN1O>>C=C1[C@H]([C@@H](C)C(S)(S)Br)CN1O  35.4 ± 0.9
C=C(N)C(=O)O.NC1(Cl)CCP1>>C=C(N)[C@H](O)OP1CC[C@]1(N)Cl  57.5 ± 0.8
C1=COCPC=1.N=C1N=CCP1>>NC1(C2=COCP=C2)N=CCP1  26.8 ± 2.2
CC1C=C(Cl)C1.S=C1C[C@H]2O[C@@H]12>>C[C@@H]1C=C(Cl)[C@H]1[C@@]1(S)C[C@H]2O[C@H]21  15.2 ± 0.8
C/C(N)=N\O.CCCC1=NC1=N>>CCCC1=NC/1=N/C(C)([NH3+])[N-]O  54.8 ± 0.8
C=C(N)C(=O)O.NC1(Cl)CCP1>>N[C@H](CP1CC[C@@]1(N)Cl)C(=O)O  33.8 ± 0.8
CN=C=CC=O.FCNC1CN1>>C/N=C(/CC=O)N(CF)C1CN1  47.0 ± 0.8
Cc1cnc[nH]1.NCC#C[SiH3]>>Cc1cncn1/C(=C/[SiH3])CN  61.2 ± 0.8
OC1CCSO1.S=C=C1CS1>>S=C(O[C@H]1CCSO1)[C@H]1CS1  40.7 ± 0.8
CN(S)NCBr.ClCC1=CCO1>>CN(NCBr)SC1(CCl)CCO1  28.6 ± 0.9
O=C/C=C\O.S=C1CCCS1>>O/C=C\C(O)SC1=CCCS1  18.9 ± 0.8
CC(=S)OCN.OC(P)=C=CS>>CC(S)(OCN)PC(O)=C=CS  60.2 ± 0.8
N=C(Cl)CS.NCCC1=CC1>>NCCC1(/N=C(/Cl)CS)CC1  45.7 ± 0.8
CC(O)/C=C/F.CO/C(F)=N\O>>CO/C(F)=N\O[C@H](F)C[C@@H](C)O  49.7 ± 0.9
C#CCNCN.NC(S)CO>>C=C(CNCN)OCC(N)S  56.6 ± 0.8
C=C/N=C/C.S=C1C=C(Br)N1>>C=CN(CC)C1C(=S)N=C1Br  41.1 ± 0.9
C=C=CC(=O)Cl.CC1=C(N)S1>>C=C(/C=C(\O)Cl)C1(C)SC1=N  -1.9 ± 0.8
CC1=C([SiH3])P1.CCNP>>CCNP[C@]1([SiH3])P[C@H]1C  25.9 ± 0.6
C#CC(F)SC.C[SiH2]SBO>>CS[C@H](F)/C=C/[Si@H](C)SBO  46.8 ± 0.8
C=C(CN)CBr.CCC(C)NS>>C[C@H](C[C@@H](CN)CBr)[C@H](C)NS  88.3 ± 0.9